Computed reactant, transition state and product (gas phase, no zero-point energy; from a machine-learned potential, ±6 kJ/mol)

C#CC(=O)CC1NO1 → C#CC(=O)CC(N)=O

Reactant (Å):
C -1.464 -2.566 1.616
C -0.636 -1.843 1.117
C 0.324 -0.930 0.516
O 1.506 -1.186 0.476
C -0.259 0.355 -0.023
C 0.749 1.158 -0.781
N 0.211 2.113 -1.704
O 0.903 0.850 -2.133
H -2.177 -3.218 2.057
H -1.106 0.133 -0.671
H -0.646 0.928 0.824
H 1.670 1.396 -0.261
H 0.928 2.821 -1.862

Transition state (Å), 163 kJ/mol above it:
C -1.431 -2.539 1.631
C -0.613 -1.810 1.127
C 0.336 -0.904 0.498
O 1.527 -1.108 0.526
C -0.282 0.304 -0.161
C 0.751 1.173 -0.885
N 0.190 2.451 -1.199
O 1.044 0.557 -2.067
H -2.133 -3.197 2.081
H -1.069 -0.001 -0.850
H -0.745 0.931 0.604
H 1.621 1.308 -0.219
H 0.806 2.850 -1.911

Product (Å), at -298 kJ/mol:
C -1.257 -2.350 1.892
C -0.634 -1.435 1.414
C 0.089 -0.334 0.801
O 1.138 0.057 1.271
C -0.582 0.278 -0.407
C 0.300 0.872 -1.499
N 1.438 1.480 -1.093
O -0.070 0.834 -2.656
H -1.793 -3.160 2.324
H -1.242 -0.444 -0.879
H -1.217 1.084 -0.027
H 1.777 1.317 -0.159
H 2.055 1.814 -1.809

Bond lengths, start to saddle to product (Å; atoms in order): C6–H12 1.08, 1.10, 2.04; N7–O8 1.50, 2.25, 2.27; N7–H12 2.17, 2.08, 1.01